Calculated relative energies of isomers, kJ/mol (gas phase, no zero-point energy; best shapes found)

isomer,energy
CN[C@@]1(CF)COC=C[C@H]1F,0
C#C[C@@H](F)[C@@](CO)(CF)NC,129 ± 3
C[NH2+][C@@]1(CF)COC=[C-][C@H]1F,284 ± 3

isomer,energy
C/C=C/C(=S)C#N,0
CC1C=C(C#N)S1,18 ± 2
N=C=C1S[C@@H]2C[C@H]12,182 ± 2

isomer,energy
CSC1=C=CC=C(C)S1,0
CSC#C/C=C\C(C)=S,3 ± 3
CSC1=C2C=CC2(C)S1,92 ± 3

isomer,energy
C=NO[SiH3],0
O/N=C\[SiH3],78 ± 1
O=NC[SiH3],136 ± 1
O=[NH+]C[SiH2-],250 ± 9